Calculated start, saddle point and product (gas phase, electronic energies; machine-learned potential, ±0.7 kcal/mol)

CC(=O)C(C=O)/C=C\Br → C/C(O)=C(C=O)\C=C/Br ([1,3] hydrogen shift)

Reactant (Å):
C 1.1 -1.8 0.5
C 0.7 -1.2 -0.6
C 0.3 0.2 -0.9
C 1.2 1.2 -0.2
O 0.9 2.3 0.2
Br 1.4 -0.9 2.1
C -1.2 0.5 -0.7
C -1.7 0.5 0.7
O -1.9 0.7 -1.6
H 1.3 -2.8 0.6
H 0.5 -1.9 -1.4
H 0.5 0.4 -2.0
H 2.3 0.9 -0.2
H -1.1 1.2 1.3
H -2.7 0.8 0.7
H -1.6 -0.5 1.1

Transition state (Å), 55.1 kcal/mol above it:
C 1.3 -1.7 0.6
C 0.8 -1.3 -0.5
C 0.3 0.1 -0.8
C 1.3 1.2 -0.4
O 1.0 2.4 -0.1
Br 1.5 -0.7 2.2
C -1.0 0.5 -0.5
C -1.9 0.3 0.7
O -1.4 1.2 -1.5
H 1.6 -2.8 0.7
H 0.7 -2.0 -1.3
H -0.3 0.8 -1.9
H 2.3 0.9 -0.5
H -1.5 1.0 1.5
H -2.9 0.5 0.5
H -1.7 -0.7 1.1

Product (Å), at -7.2 kcal/mol:
C 1.3 -1.6 1.0
C 0.8 -1.2 -0.1
C 0.4 0.2 -0.5
C 1.4 1.0 -1.0
O 1.2 2.2 -1.4
Br 1.6 -0.4 2.5
C -0.9 0.6 -0.3
C -2.0 -0.2 0.3
O -1.2 1.9 -0.6
H 1.6 -2.6 1.2
H 0.7 -2.0 -0.9
H -0.4 2.3 -1.0
H 2.4 0.6 -1.2
H -2.2 0.3 1.3
H -2.9 -0.1 -0.3
H -1.7 -1.2 0.5

Bond lengths, start to saddle to product (Å; atoms in order): C3–H12 1.09, 1.53, 2.34; O9–H12 2.41, 1.23, 0.99


C=NOC(F)(CF)C(C)C → C=NOC(CF)=C(C)C.F (loss of hydrogen fluoride)

Reactant (Å):
C -0.8 2.9 1.3
N -0.4 1.7 1.6
O -0.1 1.0 0.4
C 0.4 -0.2 0.6
F 1.6 -0.2 1.3
C -0.5 -1.0 1.6
F -1.8 -0.9 1.3
C 0.6 -0.9 -0.7
C -0.7 -1.2 -1.5
C 1.6 -0.1 -1.6
H -0.8 3.3 0.3
H -1.1 3.5 2.1
H -0.2 -2.0 1.6
H -0.4 -0.6 2.6
H 1.1 -1.9 -0.5
H -1.2 -0.3 -1.7
H -0.5 -1.7 -2.4
H -1.4 -1.9 -0.9
H 1.1 0.8 -1.9
H 1.8 -0.7 -2.5
H 2.5 0.1 -1.0

Transition state (Å), 58.2 kcal/mol above it:
C 0.6 2.9 1.8
N 0.0 1.7 1.8
O 0.2 1.2 0.5
C -0.2 -0.0 0.3
F 1.5 -1.1 1.2
C -1.0 -0.7 1.4
F -2.3 -0.4 1.2
C 0.2 -0.7 -0.9
C -0.7 -1.8 -1.4
C 0.8 0.2 -1.9
H 1.0 3.3 1.0
H 0.5 3.4 2.8
H -0.9 -1.8 1.3
H -0.7 -0.4 2.4
H 1.1 -1.1 -0.1
H -1.5 -1.3 -2.0
H -0.1 -2.4 -2.1
H -1.1 -2.4 -0.7
H 0.1 0.9 -2.4
H 1.3 -0.4 -2.7
H 1.6 0.8 -1.5

Product (Å), at 9.5 kcal/mol:
C 1.1 2.5 1.7
N 0.8 1.3 1.4
O -0.1 1.3 0.3
C -0.5 0.0 0.1
F 1.7 -1.0 2.3
C -1.4 -0.6 1.1
F -2.7 0.0 1.1
C -0.2 -0.5 -1.1
C -0.7 -1.8 -1.6
C 0.7 0.2 -2.1
H 0.7 3.4 1.3
H 1.8 2.6 2.5
H -1.5 -1.6 1.0
H -1.0 -0.4 2.1
H 1.4 -0.2 2.0
H -1.1 -1.7 -2.6
H 0.2 -2.5 -1.7
H -1.4 -2.3 -0.9
H 0.2 0.4 -3.0
H 1.6 -0.4 -2.3
H 1.1 1.2 -1.7

Bond lengths, start to saddle to product (Å; atoms in order): C4–F5 1.39, 2.15, 3.33; C8–H15 1.09, 1.24, 3.49; F5–H15 2.49, 1.40, 0.94